Calculated reaction energies (gas phase, electronic energies; relative to separate molecules; machine-learned potential, ±0.7 kcal/mol)

C=CNF.N=C(N)C(O)F
1. N=CCN[C@](N)(F)[C@H](O)F; ΔE = -63.1 kcal/mol
2. C[C@H](NF)NC(=N)[C@@H](O)F; ΔE = -21.3 kcal/mol